[R]CC#N with aniline (addition): calculated barriers against R (electronic energies, gas phase; relative to separate molecules; lowest routes found; from a machine-learned potential, ±0.8 kcal/mol)

R = propynyl: CC#CCC#N.Nc1ccccc1 → CC#CCC(=N)C1C=CC=CC1=N

R,barrier relative to R = H / kcal/mol,reaction energy / kcal/mol
cyano,-7,14
formyl,-3,18
ethynyl,-2,18
propynyl,-1,16
silyl,-1,20
H,0,23
isopropyl,1,22
carboxy,2,18
methoxy,3,17
(R = H: 40 kcal/mol)